Isomers, calculated energies in kcal/mol (electronic energies, gas phase; best shapes found)

isomer,energy
C=C1S[C@@H](CC)N(CC)[C@H]1O,0.0
C=C(C=O)SC(CC)NCC,10.1 ± 0.8
C/C=N\C(CC)S/C(C)=C/O,10.6 ± 0.8
C/C=C/N(CC)C(O)C(C)=S,11.7 ± 0.8
C=NC(CC)S/C(=C/O)CC,14.0 ± 0.8

isomer,energy
CC1=CN(C)BC1=S,0.0
C=C1C=[N+](C)[BH-]=C1S,21.8 ± 0.6
C/N=C/C(C)=C1\BS1,31.1 ± 0.6
CC1[C]N(C)BC1=S,49.2 ± 0.6
Cc1cn(C)bc1S,57.0 ± 2.1

isomer,energy
CC(C)(Cl)C(Br)C(=O)S,0.0
CC(C)(Cl)C(Br)C(O)=S,3.6 ± 0.6
CC(C)(Cl)/C(Br)=C(/O)S,18.0 ± 0.6
CC(C)(Cl)/C(Br)=C(\O)S,21.3 ± 0.6

isomer,energy
C=C[CH+]C=P(C)(C)C,0.0
C[C@@H]1C[C@@H]1[CH+]P(C)C,36.4 ± 0.6
CC(C)C=C=[P+](C)C,40.9 ± 0.6
C[CH+]CC(C)/C=P/C,63.9 ± 0.6

isomer,energy
CC1=C(C)N=C(F)C1,0.0
C=C1CC(F)N=C1C,2.6 ± 0.6
CC1=C(CF)CC=N1,7.6 ± 0.6

isomer,energy
C[C@@H]1OCCO[C@H]1C,0.0
CC(C)C1OCCO1,0.2 ± 0.3
CCC(C)OCC=O,7.1 ± 0.3
C=CO[C@@H](C)[C@H](C)O,10.5 ± 0.3
C/C=C(\C)OCCO,10.8 ± 0.3
C=CC(C)OCCO,18.1 ± 0.3